Lowest calculated barriers found (gas phase, no zero-point energy; closed-shell steps only; from a machine-learned potential, ±0.8 kcal/mol)

From C#CC[C@@H]1C(=O)NC(=O)[C@H]1C=C

| product | barrier (kcal/mol) | reaction energy (kcal/mol) | kind |
|---|---|---|---|
| C#CC[C@@H]1C(O)=NC(=O)[C@H]1C=C | 57.8 | 16.7 | [1,3] hydrogen shift |
| C#CC[C@@H]1C(=O)N=C(O)[C@H]1C=C | 58.1 | 17.5 | [1,3] hydrogen shift |